Isomers, calculated energies in kcal/mol (electronic energies, gas phase; best shapes found; machine-learned potential)

COCC1(F)CN=C(O)C1  0.0
COC[C@]1(F)C=N[C@@H](O)C1  12.2 ± 0.7
C=NC(O)/C=C(\F)COC  37.3 ± 0.7

---

C/N=C/C(=N\C)SPCO  0.0
CN/C=C1/SPCON1C  32.8 ± 0.7
CN/C=C1/SP[CH-]O[NH+]1C  98.6 ± 0.7

---

C=C1CC(C)C=C(O)C1=O  0.0
C=C1C[C@H](C)[C@@H](C=O)C1=O  4.0 ± 0.4
C=C1CC(C)CC(=O)C1=O  5.0 ± 0.4
O=C1CC2CCC(=C1O)C2  23.6 ± 0.4
C=C(C)CC(=C)C(=O)C=O  26.5 ± 0.4

---

C/C=C(/C)C=[OH+]  0.0
C=CC(C)C=[OH+]  13.9 ± 0.3
[CH2+]/C=C(/C)CO  20.4 ± 0.3

---

CC(=N/O)/C(C)=C(\C)O  0.0
CC(=C=O)C(C)(C)NO  10.4 ± 0.6
C=C(O)/C(C)=C(/C)NO  15.0 ± 0.6
C=C(O)/C(C)=C(\C)NO  15.7 ± 0.7
CC1=C(O)CC1(C)NO  18.4 ± 0.6
C[C@]12C[C@H](O)[C@@]1(C)N2O  32.5 ± 0.6

---

BC/C=C(\C=C)C(=C)N=N  0.0
BCC1CC=C1C(=C)N=N  9.2 ± 0.7
C=C[C@H](C(=C)[N+]#N)[C@H]1[BH2-]C1  30.3 ± 2.1

---

C=CC(C)(F)C=C=O  0.0
C[C@@]1(F)[C@H]2C(=O)C[C@H]21  7.3 ± 0.6
C[C@@]12C(=O)C[C@@H]1[C@H]2F  8.5 ± 0.6
C=C(F)C1C=C(O)C1  12.9 ± 0.6
C[C@@]1(F)C2=C(O)C[C@H]21  55.6 ± 0.6

---

CC[C@H]1N=P[C@@H](O)S1  0.0
CC/C=N/PC(=O)S  1.1 ± 0.6
CC/C=N/PC(O)=S  3.7 ± 0.6
CC/C=[NH+]/PC(=O)[S-]  11.8 ± 0.6
C/C=C\N1PC1(O)S  31.2 ± 0.6

---

CCOC(O)(C=O)C(C)=O  0.0
C=C(O)C(O)(C=O)OCC  13.4 ± 0.4
C=C1O[C@H](O)[C@]1(O)OCC  20.1 ± 0.4

---

CC1CC(C)(C)CC1=O  0.0
CC1=C(O)CC(C)(C)C1  10.1 ± 0.4
CC1CC(C)(C)C=C1O  11.6 ± 0.4
CC(C)=CC(=O)C(C)C  15.2 ± 0.4
CC(=C=O)CC(C)(C)C  23.9 ± 0.4
C/C=C/C(C)(C)CC=O  24.4 ± 0.4
C=C(C)CC(C)C(=C)O  28.9 ± 0.4